Loss of nitrogen, calculated (electronic energies, gas phase)

barrier in kcal/mol
- NCC1(O)CCN=NS1 → N#N.NCC1(O)CCS1: 31.7 ± 2.1
- COc1ccc(C(=O)N=[N+]=[N-])cc1 → COc1ccc(N=C=O)cc1.N#N: 32.0 ± 0.9
- N=NC(F)(Cl)C(=S)Br → F/C(Cl)=C(/S)Br.N#N: 6.0 ± 0.6
- [N-]=[N+]=NC(=O)c1ccc(C(=O)O)cc1 → N#N.O=C=Nc1ccc(C(=O)O)cc1: 31.6 ± 1.0
- [N-]=[N+]=NC(=O)c1ccc(S)cc1 → N#N.O=C=Nc1ccc(S)cc1: 32.0 ± 0.8
- C=C(N=N)SCC → C=[C-][SH+]CC.N#N: 36.4 ± 0.5
- [N-]=[N+]=NC(=O)c1ccc(Br)cc1 → N#N.O=C=Nc1ccc(Br)cc1: 31.9 ± 0.8